Calculated reactions, lowest barriers found (gas phase, electronic energies; reactants and products apart; closed-shell steps only; from a machine-learned potential)

Reactions of COO[C@@H]1C[C@@H](O)CO1
1. CO.O=C1CC(O)CO1; activation energy 175 ± 8 kJ/mol, ΔE = -266 ± 2 kJ/mol  (loss of methanol)
2. COO.OC1C=COC1; activation energy 247 ± 2 kJ/mol, ΔE = 93 ± 2 kJ/mol
3. COO/C=C/C(O)CO; activation energy 340 ± 2 kJ/mol, ΔE = 57 ± 2 kJ/mol
4. COOC(CC=O)OC; activation energy 426 ± 2 kJ/mol, ΔE = 43 ± 2 kJ/mol

Reactions of C=CCC(Br)CCOC(C)=O
1. C=CCC(Br)C=C.CC(=O)O; activation energy 218 ± 3 kJ/mol, ΔE = 68 ± 3 kJ/mol  (loss of acetic acid)
2. Br.C=C/C=C/CCOC(C)=O; activation energy 223 ± 3 kJ/mol, ΔE = 74 ± 3 kJ/mol  (loss of hydrogen bromide)
3. C=CC.CC(=O)OC/C=C/Br; activation energy 262 ± 3 kJ/mol, ΔE = 117 ± 3 kJ/mol  (loss of propene)
4. C=CCC(Br)CCOC(=C)O; activation energy 316 ± 3 kJ/mol, ΔE = 114 ± 3 kJ/mol  ([1,3] hydrogen shift)
5. C=C=O.C=CCC(Br)CCO; activation energy 325 ± 3 kJ/mol, ΔE = 175 ± 3 kJ/mol  (loss of ketene)
6. CC(=O)O[C@@H]1C[C@H](Br)C[C@H]1C; activation energy 396 ± 3 kJ/mol, ΔE = -78 ± 3 kJ/mol

Reactions of S=C(Cl)C1=NN2CC12
1. S=C(Cl)C1=CCN=N1; activation energy 112 ± 9 kJ/mol, ΔE = -173 ± 2 kJ/mol  (ring opening)
2. S=C(Cl)C1=CN2CN12; activation energy 164 ± 2 kJ/mol, ΔE = 32 ± 2 kJ/mol  ([1,3] shift of a group)
3. C=C1N=NC1C(=S)Cl; activation energy 222 ± 9 kJ/mol, ΔE = -49 ± 2 kJ/mol
4. S=C(Cl)c1ccn[nH]1; activation energy 274 ± 2 kJ/mol, ΔE = -305 ± 2 kJ/mol

Reactions of C#C[C@@H]1CO[C@@H](OS(=O)(=O)O)C1
1. C#C[C@@H]1CO[C@@H]([OH+]S(=O)(=O)[O-])C1; activation energy 162 ± 4 kJ/mol, ΔE = 60 ± 4 kJ/mol  ([1,3] hydrogen shift)
2. C#CC(/C=C\OS(=O)(=O)O)CO; activation energy 399 ± 4 kJ/mol, ΔE = 84 ± 4 kJ/mol

Reactions of C=C(C(C)N)C(C)(C)N
1. C=C(C)C(=C)C(C)N.N; activation energy 296 ± 3 kJ/mol, ΔE = 49 ± 3 kJ/mol  (loss of ammonia)
2. C=CC(=C)C(C)(C)N.N; activation energy 308 ± 3 kJ/mol, ΔE = 60 ± 3 kJ/mol  (loss of ammonia)
3. C[C@@H](N)[C@]1(C)NC1(C)C; activation energy 314 ± 3 kJ/mol, ΔE = 19 ± 3 kJ/mol

Reactions of C=CCCBN.COC(O)C#N
1. COC(O)C(=N)C/C=C\CBN; activation energy 150 ± 4 kJ/mol, ΔE = -76 ± 4 kJ/mol  (addition)
2. COC(O)=C=NCCCCBN; activation energy 203 ± 4 kJ/mol, ΔE = 55 ± 4 kJ/mol  (addition)
3. COC(O)C(=N)/C=C\CCBN; activation energy 369 ± 4 kJ/mol, ΔE = -47 ± 4 kJ/mol  (addition)

Reactions of C#CCCCC(Br)Br
1. Br.C#CCC/C=C/Br; activation energy 233 ± 2 kJ/mol, ΔE = 83 ± 3 kJ/mol  (loss of hydrogen bromide)
2. C=C=C.C=CC(Br)Br; activation energy 248 ± 2 kJ/mol, ΔE = 110 ± 2 kJ/mol

Reactions of BC(C)(O)/N=C/COP
1. CC1(O)BN1CCOP; activation energy 54 ± 3 kJ/mol, ΔE = -71 ± 3 kJ/mol